Addition: 10 computed examples (gas phase, electronic energies; relative to separate molecules; closed-shell steps only; from a machine-learned potential)

(barrier, reaction energy; kJ/mol)
- C=CC=C.O/C=C\C1CC1 → C=C[C@@H](C)[C@@H](C=O)C1CC1: 131 ± 2, -115 ± 2
- C=P.O=C(O)C/C=C/O → CPC(O)/C=C/C(=O)O: 81 ± 3, -113 ± 3
- C=COC.CC(=O)C/C=C\O → COCCC(C=O)CC(C)=O: 171 ± 2, -107 ± 2
- C=COC.O=C(O)/C=C/O → COC(C)OC(O)=C=CO: 250 ± 2, +102 ± 2
- Nc1ccc(/C=C\O)cc1.P → Nc1ccc(C(P)CO)cc1: 328 ± 9, -75 ± 3
- C=CC/C=C/O.P → O/C=C/CCCP: 199 ± 2, -103 ± 2
- C=CC=C.CC/C=C/O → C=CCCO/C=C/CC: 233 ± 2, -52 ± 2
- CS/C=C/O.c1ccoc1 → CS[C@@H](C=O)[C@H]1CC=CO1: 142 ± 3, -61 ± 3
- O=C(O)C/C=C/O.P → O=C(O)CC(P)CO: 224 ± 2, -86 ± 2
- C=P.O/C=C/c1cccs1 → C=PC(CO)c1cccs1: 153 ± 3, -90 ± 3